Calculated reactions, lowest barriers found (electronic energies, gas phase; reactants and products apart; closed-shell steps only)

NP(F)C=C=O.O=NC=C1CC1
- NP(F)C1ON=CC2(CC2)C1=O: barrier 25.7 ± 0.8 kcal/mol, energy change -56.7 ± 0.8 kcal/mol
- NP(F)C1C(=O)C2(C=[N+]1[O-])CC2: barrier 35.4 ± 2.2 kcal/mol, energy change -58.4 ± 0.8 kcal/mol
- NP(F)/C=C(\O)C(N=O)C1=CC1: barrier 44.5 ± 0.8 kcal/mol, energy change +3.5 ± 0.8 kcal/mol
- NP(F)CC(=O)C(N=O)C1=CC1: barrier 56.0 ± 1.0 kcal/mol, energy change -4.6 ± 0.8 kcal/mol

CC(C)[C@](C)(S)[C@@H](O)[C@@H](C)P
- C/C=C/C(C)(S)C(C)C.OP: barrier 59.2 ± 0.8 kcal/mol, energy change +6.3 ± 0.8 kcal/mol
- CC(C)C(C)(S)C=O.CCP: barrier 85.5 ± 0.8 kcal/mol, energy change +8.9 ± 0.8 kcal/mol

CC1=CC[C@H](F)[C@@H](C(=N)Cl)O1
- CC1=CC[C@H](F)[C@@H](C#N)O1.Cl: barrier 47.2 ± 0.8 kcal/mol, energy change +6.5 ± 0.8 kcal/mol

C[C@H]1C(=N)[C@@H]1S
- C/C=C(/N)C=S: barrier 21.1 ± 0.5 kcal/mol, energy change -24.8 ± 0.4 kcal/mol
- C=C/C(N)=C\S: barrier 45.1 ± 2.1 kcal/mol, energy change -20.6 ± 0.4 kcal/mol
- C/C=C/C(=N)S: barrier 49.4 ± 0.5 kcal/mol, energy change -26.5 ± 0.4 kcal/mol
- CCC(S)C#N: barrier 78.1 ± 0.5 kcal/mol, energy change -36.3 ± 0.4 kcal/mol